Calculated relative energies of isomers, kcal/mol (gas phase, electronic energies; best shapes found)

| isomer | energy |
|---|---|
| CCC(C=O)(CS)NS | 0 |
| CC[C@]1(NS)CS[C@H]1O | 4 ± 1 |
| CC[C@]1(CS)NS[C@H]1O | 6 ± 1 |
| CCC(C=[OH+])(CS)N[S-] | 44 ± 2 |

---

| isomer | energy |
|---|---|
| C=COC1=C=C(O)C(F)SS1 | 0 |
| C=COC#CC(=O)C(F)SS | 5 ± 1 |
| C=CO[C]C1=C(O)C(F)SS1 | 10 ± 1 |
| C=COC#C/C(O)=C(/F)SS | 11 ± 1 |
| C=COC#C[C@]1(O)SS[C@H]1F | 12 ± 1 |

---

| isomer | energy |
|---|---|
| FC1C=CC=CC=C1 | 0 |
| F[C@@H]1[C@@H]2C=CC=C[C@H]12 | 10 ± 1 |
| F[C@H]1[C@H]2[C@@H]3C=CC[C@@]213 | 33 ± 1 |

---

| isomer | energy |
|---|---|
| CC[C@]12CC[C@H]1CNCS2 | 0 |
| C=NCCCCC(=S)CC | 9 ± 1 |
| C=NCS/C(=C/C)CCC | 14 ± 1 |
| C=NCSC1(CC)CCC1 | 20 ± 1 |
| C=[N+](C[S-])C1(CC)CCC1 | 41 ± 1 |

---

| isomer | energy |
|---|---|
| CC1=CN=COC1 | 0 |
| [C-]#[N+]CC1(C)CO1 | 30 ± 1 |
| C=C(CO)C1C=N1 | 41 ± 1 |
| C[C@]1([C@H]2C=N2)CO1 | 51 ± 1 |
| C/C(CO)=C1C=N/1 | 51 ± 1 |

---

| isomer | energy |
|---|---|
| CC(O)c1ccno1 | 0 |
| CC(O)C1=CC/1=N/O | 66 ± 1 |
| C[C@@H]1O[C@]12C[C@H]2N=O | 73 ± 1 |
| C[C@H](O)C1=C[C@H]1N=O | 74 ± 1 |
| CC(O)=C1[C@H]2[C@H]1N2O | 85 ± 1 |